Loss of ethylene: 12 computed examples (electronic energies, gas phase; products apart; closed-shell steps only; from a machine-learned potential)

barrier, reaction energy in eV
CCC(S)C#CCCOC | C=C.COCCC=C=CS | 2.66 ± 0.03 | +1.18 ± 0.03
CCC=C=C(F)SN(C)C | C#CC(F)SN(C)C.C=C | 2.59 ± 0.03 | +1.37 ± 0.03
CC[C@H]1S[C@H](C)CC/C1=C\F | C=C.CC1CCC(CF)=CS1 | 2.77 ± 0.04 | +1.09 ± 0.03
CCO/C(C)=C(\Cl)CN | C=C.CC(=O)C(Cl)CN | 1.96 ± 0.03 | +0.15 ± 0.03
C=NC(C)(CC)C(C)=O | C=C.C=N/C(C)=C(/C)O | 2.65 ± 0.03 | +1.20 ± 0.03
C#CN(/C=N/C)CC | C#C/N=C/NC.C=C | 2.35 ± 0.03 | +0.79 ± 0.02
C=CC(C)(CC)OCC | C=C.C=CC(C)(O)CC | 3.07 ± 0.02 | +0.72 ± 0.02
CCN(P)CCO | C=C.OCCNP | 3.25 ± 0.02 | +0.82 ± 0.02
CCOC(C)(C)C(C)(C)Br | C=C.CC(C)(O)C(C)(C)Br | 2.97 ± 0.03 | +0.63 ± 0.03
C=NC(C)(CC)C(C)=O | C/N=C(\C)C(C)=O.C=C | 2.66 ± 0.03 | +0.93 ± 0.03
C#CN(/C=N/C)CC | C#CN/C=N/C.C=C | 3.62 ± 0.02 | +1.03 ± 0.02
OC1CCCCC1 | C=C.CCCC=O | 4.53 ± 0.01 | +1.59 ± 0.01